Calculated reactions and barriers (gas phase, no zero-point energy)

reactant: CC[SiH](C)N(/C(C)=[CH:1]/C)[SH:2]
product: CC[SiH](C)/[N+](=C(/C)[CH2:1]C)[S-:2]
bonds: broken S2–H3; formed C1–H3
reaction energy: -0.25 ± 0.03 eV
barrier: 2.20 ± 0.03 eV

reactant: C/C=C(\C)[N:1]([SH:2])[SiH:3](CC)[CH3:4]
product: C/C=C(\C)[N:1]([SiH:3](CC)[SH:2])[CH3:4]
bonds: broken N1–S2, Si3–C4; formed N1–C4, S2–Si3
reaction energy: -0.90 ± 0.03 eV
barrier: 3.00 ± 0.09 eV

reactant: C[SiH](N(S)/[C:2](C)=[CH:1]/C)[CH2:3]C
product: C[Si@@H]1N(S)[C@H:2](C)[C@@H:1](C)[C@@H:3]1C
bonds: broken C3–H4; formed C1–C3, C2–H4
reaction energy: -0.67 ± 0.03 eV
barrier: 4.45 ± 0.03 eV